Lowest calculated barriers found (electronic energies, gas phase; products apart; machine-learned potential)

From O=C=C1OC1=S
  O=C=C([O-])C#[S+]   barrier 10 ± 1 kcal/mol   ΔE = -6 ± 2 kcal/mol
  O=C=C1SC1=O   barrier 12 ± 2 kcal/mol   ΔE = -33 ± 1 kcal/mol

---

From C#CC(=C)SN(C)CC
  C#CC(C)=S.C/C=N/C   barrier 34 ± 1 kcal/mol   ΔE = 4 ± 1 kcal/mol
  C#CC(C)=S.C=NCC   barrier 40 ± 1 kcal/mol   ΔE = 8 ± 1 kcal/mol
  C#CC(=C)SNC.C=C   barrier 75 ± 1 kcal/mol   ΔE = 21 ± 1 kcal/mol

---

From C=CCC(=C)C(O)OC(C)C
  C=CCC(=C)C=O.CC(C)O   barrier 44 ± 1 kcal/mol   ΔE = 9 ± 1 kcal/mol
  C=C1CCCOC1OC(C)C   barrier 72 ± 1 kcal/mol   ΔE = -10 ± 1 kcal/mol
  C=CCC(=C)C(=O)O.CCC   barrier 92 ± 2 kcal/mol   ΔE = -11 ± 1 kcal/mol